Easiest reactions found, calculated (electronic energies, gas phase; machine-learned potential, ±0.6 kcal/mol)

reaction, barrier, reaction energy (kcal/mol)
CC(=C=O)C1=NNC1>>C=C(N=N)C(C)=C=O,32.8,-3.9
CC(=C=O)C1=NNC1>>CC(=C=O)C1[CH-][NH+]=N1,54.9,+31.5
CC(=C=O)C1=NNC1>>CC(=C=O)C1=[NH+][N-]C1,67.2,+29.2